Lowest calculated barriers found (electronic energies, gas phase; products apart; closed-shell steps only; from a machine-learned potential)

FC1(F)N2CC2OP1Cl
→ FP1O[C@H]2CN2[C@@]1(F)Cl: Ea = 40 ± 1 kcal/mol, reaction energy -3 ± 1 kcal/mol
→ FC1(F)N=CCOP1Cl: Ea = 52 ± 1 kcal/mol, reaction energy -15 ± 1 kcal/mol
→ O=CCN1P(Cl)C1(F)F: Ea = 53 ± 1 kcal/mol, reaction energy 10 ± 1 kcal/mol
→ CC1=NC(F)(F)P(Cl)O1: Ea = 55 ± 2 kcal/mol, reaction energy -32 ± 1 kcal/mol
→ FCC1N=C(F)P(Cl)O1: Ea = 62 ± 1 kcal/mol, reaction energy -19 ± 1 kcal/mol

C[C@H]1N=N[C@H](O)O[C@H]1C
→ C[C@@H](N=N)[C@H](C)OC=O: Ea = 40 ± 1 kcal/mol, reaction energy -8 ± 1 kcal/mol
→ C/C=N\N=C\O.CC=O: Ea = 49 ± 1 kcal/mol, reaction energy 9 ± 1 kcal/mol  (retro-[4+2] cycloaddition)
→ C/C=N/N=C\O.CC=O: Ea = 51 ± 1 kcal/mol, reaction energy 5 ± 1 kcal/mol  (retro-[4+2] cycloaddition)
→ CC1=NN=COC1C.O: Ea = 55 ± 1 kcal/mol, reaction energy 1 ± 1 kcal/mol  (loss of water)
→ C=CC(C)/N=N\C(O)O: Ea = 71 ± 1 kcal/mol, reaction energy 17 ± 1 kcal/mol
→ C/C(=N/N=C/O)C(C)O: Ea = 73 ± 1 kcal/mol, reaction energy -8 ± 1 kcal/mol
→ C.CC1C=NN=C(O)O1: Ea = 75 ± 1 kcal/mol, reaction energy 1 ± 1 kcal/mol  (loss of methane)

CCC(S)C=O
→ CC[C@H]1S[C@H]1O: Ea = 39 ± 1 kcal/mol, reaction energy 6 ± 1 kcal/mol
→ C=C.O/C=C/S: Ea = 62 ± 1 kcal/mol, reaction energy 36 ± 1 kcal/mol  (loss of ethylene)
→ CC[C@H]1O[C@@H]1S: Ea = 68 ± 1 kcal/mol, reaction energy 20 ± 1 kcal/mol
→ CC/C(S)=C/O: Ea = 71 ± 1 kcal/mol, reaction energy 4 ± 1 kcal/mol  ([1,3] hydrogen shift)
→ CC/C(S)=C\O: Ea = 71 ± 1 kcal/mol, reaction energy 7 ± 1 kcal/mol  ([1,3] hydrogen shift)
→ CCCC(=O)S: Ea = 72 ± 1 kcal/mol, reaction energy -11 ± 1 kcal/mol
→ C=O.CCC=S: Ea = 73 ± 2 kcal/mol, reaction energy 30 ± 1 kcal/mol  (loss of formaldehyde)

COC([O-])C1CCC1
→ [CH2-]CC(C=O)COC: Ea = 57 ± 1 kcal/mol, reaction energy 35 ± 1 kcal/mol